Ring opening: 10 computed examples (gas phase, electronic energies)

(reaction energy; kcal/mol)
- NC(=O)C1CC(O[SiH3])=C1O → C=C(O[SiH3])/C(O)=C/C(N)=O: -19.4 ± 0.7
- CC1=C(/C(C)=C/Cl)CC1 → C=C(C)C(=C)/C(C)=C/Cl: -3.2 ± 0.6
- CC1=CNC1(C)C → CC(C)=C(C)C=N: -15.9 ± 0.5
- C/C=C1\OS1 → CC=C=[O+][S-]: +30.3 ± 0.4
- C[C@H]1C=C([C@H]2C[C@@H]2C)O1 → C/C=C/C(=O)[C@H]1C[C@@H]1C: -27.7 ± 0.4
- CC1N=C=C(OCSN)O1 → C/C=[O+]\[C-](C#N)OCSN: +12.8 ± 0.7
- CO[C@]12C=N[C@@]1(O)C2 → COC1=CN=C(O)C1: -61.8 ± 0.6
- O=N[C@]12C[C@H]1N=N2 → O=NC1=NN=CC1: -50.2 ± 0.5
- C[C@H]1SS[C@@H]1N → CC(C=[NH2+])S[S-]: +8.3 ± 0.4
- C1=N[C@H]2ON[C@@H]12 → [O-]NC1C=[N+]=C1: +30.7 ± 2.1